Lowest calculated barriers found (gas phase, no zero-point energy; products apart)

Start: C#CC(S)(CC)NCN

| product | reaction energy (kJ/mol) | barrier (kJ/mol) | kind |
|---|---|---|---|
| C#CC([S-])(CC)[NH2+]CN | 68 ± 3 | 118 ± 3 | [1,3] hydrogen shift |
| C=C1SC1(CC)NCN | -78 ± 3 | 254 ± 3 |  |
| CCC1(S)[C-]=C[NH+]1CN | 228 ± 3 | 255 ± 3 | ring closure (ring of 4) |
| C=C.C=C=C(S)NCN | 92 ± 3 | 265 ± 3 | loss of ethylene |

---

Start: CCC1NC=CC(C#N)=C1C

| product | reaction energy (kJ/mol) | barrier (kJ/mol) | kind |
|---|---|---|---|
| CC[C@H]1N=CC=C(C#N)[C@H]1C | 15 ± 3 | 217 ± 3 | [1,5] hydrogen shift |
| CC[C@H]1N2CC=C(C#N)[C@@]12C | 90 ± 3 | 294 ± 3 |  |
| C[C@H]1[C@H]2NCC=C(C#N)[C@@]12C | 79 ± 3 | 299 ± 9 |  |
| C[C@H]1[C@@H]2NC=CC(=C=N)[C@]12C | 153 ± 3 | 425 ± 3 |  |

---

Start: C=C(Cl)/C(=N\CCP)C(C)F

| product | reaction energy (kJ/mol) | barrier (kJ/mol) | kind |
|---|---|---|---|
| CC(F)C1=C(Cl)CN1CCP | 57 ± 3 | 224 ± 3 | ring closure (ring of 4) |
| C=C=C(/N=C/CP)C(C)F.Cl | 105 ± 3 | 255 ± 3 | loss of hydrogen chloride |
| C=N/C(=C(/Cl)CCP)C(C)F | 2 ± 3 | 280 ± 3 | [1,5] shift of a group |
| C[C@H](F)C1=NCCPC[C@@H]1Cl | -91 ± 3 | 322 ± 3 |  |

---

Start: C=C(C)NC#C/N=C\Br

| product | reaction energy (kJ/mol) | barrier (kJ/mol) | kind |
|---|---|---|---|
| CC1=[NH+][C-]=C(/N=C\Br)C1 | 37 ± 3 | 152 ± 3 | ring closure (ring of 5) |
| CC(C)=NC#C/N=C\Br | -20 ± 3 | 263 ± 3 | [1,3] hydrogen shift |
| C#CC.N=C=C/N=C\Br | 97 ± 3 | 269 ± 3 |  |
| C=C(C)/N=C\[C]/N=C\Br | 58 ± 3 | 290 ± 3 | [1,2] hydrogen shift |
| C=C([CH2-])[NH2+]C#C/N=C\Br | 340 ± 3 | 367 ± 3 | [1,3] hydrogen shift |